Isomers, calculated energies in kcal/mol (gas phase, electronic energies; best shapes found; ±0.5 kcal/mol)

O=C(O)OCc1ccccc1 < O=C1OCC2(C=CC=CC2)O1 < C=C1C=CC=CC1OC(=O)O < O=C1OC[C@H]2C=CC=C[C@@H]2O1
0.0, 26.3, 30.2, 34.4

O=C=CCNC=O < NCC(=C=O)C=O < O=C=C1CNC1O < C=[NH+]C(O)C#C[O-] < [O-]C#CC/[NH+]=C/O
0.0, 6.1, 30.1, 60.5, 64.3

NC1(O)C=NCC1 < C=NCCC(=N)O < N[C@]12CCN[C@H]1O2
0.0, 4.4, 12.4

C=NNC(Cl)C(=O)F < C=NNC(F)C(=O)Cl < C=N/N=C/C(O)(F)Cl
0.0, 6.4, 10.9

O=Cc1cccs1 < O=c1ccccs1 < O=C=C1C=CCS1 < O=C=C1CC=CS1 < C=C=CC(=S)C=O < O=CC=C=CC=S < O=CC1=CC[C]S1 < C1=CC2OC=C2S1 < O=CC1[C]SC=C1 < O=CC1=[SH]#CC=C1
0.0, 1.1, 26.9, 29.3, 50.1, 51.2, 61.1, 61.8, 64.0, 81.8

C=CCNC=S < S=CNC1CC1 < N=CSC1CC1
0.0, 6.2, 11.6